Easiest reactions found, calculated (gas phase, electronic energies; products apart; closed-shell steps only; machine-learned potential)

CS(=O)(=O)[C@H](O)[C@@H](O)COc1ccccc1
  CS(=O)(=O)/C(O)=C\COc1ccccc1.O   Ea = 73 ± 1 kcal/mol; reaction energy +15 ± 1 kcal/mol
  CS(=O)(=O)CO.O=CCOc1ccccc1   Ea = 97 ± 1 kcal/mol; reaction energy +20 ± 1 kcal/mol


CC(=O)CCC(O)CO
  C[C@]1(O)CC[C@@H](CO)O1   Ea = 39 ± 1 kcal/mol; reaction energy -5 ± 1 kcal/mol
  CC(=O)C/C=C/CO.O   Ea = 69 ± 1 kcal/mol; reaction energy +18 ± 1 kcal/mol
  C=C(O)CCC(O)CO   Ea = 70 ± 1 kcal/mol; reaction energy +14 ± 1 kcal/mol
  C.O=C1CCC(CO)O1   Ea = 74 ± 1 kcal/mol; reaction energy -4 ± 1 kcal/mol
  C=C(O)CCC(C)=O.O   Ea = 80 ± 1 kcal/mol; reaction energy +8 ± 1 kcal/mol
  CCC(CO)OC(C)=O   Ea = 82 ± 1 kcal/mol; reaction energy -9 ± 1 kcal/mol
  CCC(C)=O.O=CCO   Ea = 93 ± 1 kcal/mol; reaction energy +16 ± 1 kcal/mol


COC[C@H](O)[C@H](O)c1ccc(F)cc1
  CO/C=C/C(O)c1ccc(F)cc1.O   Ea = 81 ± 1 kcal/mol; reaction energy +13 ± 1 kcal/mol
  COC[C@@H]1O[C@@H]2CC(F)=CC=C2[C@H]1O   Ea = 88 ± 1 kcal/mol; reaction energy +27 ± 1 kcal/mol
  C.O=C[C@H](O)[C@H](O)c1ccc(F)cc1   Ea = 91 ± 2 kcal/mol; reaction energy +1 ± 1 kcal/mol
  COC.O=CC(O)c1ccc(F)cc1   Ea = 94 ± 1 kcal/mol; reaction energy +18 ± 1 kcal/mol


C[C@H](O)[C@@H](O)Cc1ccc(C(F)(F)F)cc1
  C.O=CC(O)Cc1ccc(C(F)(F)F)cc1   Ea = 89 ± 1 kcal/mol; reaction energy +14 ± 1 kcal/mol
  CC(O)C=O.Cc1ccc(C(F)(F)F)cc1   Ea = 92 ± 1 kcal/mol; reaction energy +15 ± 1 kcal/mol
  CC=O.OCCc1ccc(C(F)(F)F)cc1   Ea = 98 ± 1 kcal/mol; reaction energy +19 ± 1 kcal/mol